Lowest calculated barriers found (gas phase, electronic energies; products apart; machine-learned potential)

reaction, reaction energy, barrier (kcal/mol)
C/C(=C\CS)N(CN)CS>>C/C(CCS)=[N+](\CN)C[S-]  8.9 ± 0.7  22.8 ± 0.7
C/C(=C\CS)N(CN)CS>>C/C(=C\CS)[NH+](CN)C[S-]  21.7 ± 0.7  34.7 ± 0.7
C/C(=C\CS)N(CN)CS>>C/C(CCS)=[N+](/CN)C[S-]  12.3 ± 0.7  48.9 ± 0.7
C/C(=C\CS)N(CN)CS>>C[C@@H]1[C@@H](CS)SCN1CN  -16.6 ± 0.7  60.2 ± 0.8
C=C(N)CC(C)=C=N>>C[C@@]1(N)C[C@@]1(C)C#N  -17.4 ± 0.6  31.2 ± 0.6
C=C(N)CC(C)=C=N>>C[C@@]12C[C@]1(N)CC2=N  4.5 ± 0.6  34.7 ± 0.6
C=C(N)CC(C)=C=N>>C=C1CC(C)(N)C1=N  -1.4 ± 0.6  57.3 ± 2.1
C=C(N)CC(C)=C=N>>C=C(N)CC1(C)C=N1  15.2 ± 0.6  67.4 ± 0.6
C=C(N)CC(C)=C=N>>CC1[C]NCC(=N)C1  13.8 ± 0.6  84.4 ± 0.6
C[C@@H]1CCC[C@@H]2N=C12>>C=CCC1N/C1=C\C  17.0 ± 0.6  52.5 ± 0.6
C[C@@H]1CCC[C@@H]2N=C12>>CC1[C]N=CCCC1  16.8 ± 0.6  52.8 ± 2.1
C[C@@H]1CCC[C@@H]2N=C12>>C=CCCC(C)C#N  -26.8 ± 0.6  62.6 ± 0.6
C[C@@H]1CCC[C@@H]2N=C12>>C=CCC(C)C1=CN1  47.4 ± 0.6  70.1 ± 0.6
C[C@@H]1CCC[C@@H]2N=C12>>C=CC[C@@H](C)[C@H]1C=N1  18.4 ± 0.6  87.8 ± 0.6
CO[C@@]1(S)[C@H](C)[C@@]1(F)P(C)Cl>>CO.C[C@H]1C(=S)[C@]1(F)P(C)Cl  25.3 ± 0.8  41.7 ± 0.8
CO[C@@]1(S)[C@H](C)[C@@]1(F)P(C)Cl>>CCC(F)(C(=S)OC)P(C)Cl  -23.9 ± 0.8  58.0 ± 0.8
CO[C@@]1(S)[C@H](C)[C@@]1(F)P(C)Cl>>C=P[C@]1(F)[C@@H](C)[C@]1(S)OC.Cl  40.8 ± 0.8  62.7 ± 0.8
CO[C@@]1(S)[C@H](C)[C@@]1(F)P(C)Cl>>CC1=C(S)C1(F)P(C)Cl.CO  26.7 ± 0.8  74.5 ± 0.8